Easiest reactions found, calculated (electronic energies, gas phase; reactants and products apart; closed-shell steps only; from a machine-learned potential)

Start: C#CCC(=O)C=C.c1ccncc1
- C=CC(=O)CC1=C[C@H]2C=C[C@@H]1C=N2: activation energy 32.9 ± 0.9 kcal/mol; ΔE = -14.8 ± 0.9 kcal/mol
- C#CCC1=CC[C@H]2C=NC=C[C@H]2O1: activation energy 33.9 ± 0.9 kcal/mol; ΔE = +4.5 ± 0.9 kcal/mol
- C#CC/C(O)=C\Cc1ccccn1: activation energy 82.1 ± 0.9 kcal/mol; ΔE = -16.6 ± 0.9 kcal/mol

* * *

Start: CC1=C(O)OCO[SiH2]1
- CC(=C=O)[SiH2]OCO: activation energy 46.0 ± 0.6 kcal/mol; ΔE = +4.5 ± 0.6 kcal/mol
- CC1[SiH2]OCOC1=O: activation energy 55.4 ± 0.6 kcal/mol; ΔE = -13.4 ± 0.6 kcal/mol
- CO/[SiH]=C(/C)C(=O)O: activation energy 69.2 ± 0.6 kcal/mol; ΔE = +9.7 ± 0.6 kcal/mol
- CC1=C([O-])OC[OH+][SiH2]1: activation energy 73.1 ± 0.6 kcal/mol; ΔE = +44.6 ± 0.6 kcal/mol
- CO/C(O)=C(/C)[SiH]=O: activation energy 81.7 ± 0.6 kcal/mol; ΔE = +19.9 ± 0.6 kcal/mol

* * *

Start: C[C@H]1O[C@]1(CS)N(C)C
- C=CC(O)(CS)N(C)C: activation energy 66.2 ± 0.6 kcal/mol; ΔE = -5.8 ± 0.6 kcal/mol
- C=S.C[C@H]1O[C@@H]1N(C)C: activation energy 107.5 ± 0.6 kcal/mol; ΔE = +29.0 ± 0.7 kcal/mol

* * *

Start: N#CC(O)(Cc1ccccc1)CC(F)(F)F
- O=C(Cc1ccccc1)CC(F)(F)F.[C-]#[NH+]: activation energy 64.0 ± 1.1 kcal/mol; ΔE = +29.2 ± 1.1 kcal/mol
- CC(F)(F)F.N#CC(=O)Cc1ccccc1: activation energy 95.8 ± 1.1 kcal/mol; ΔE = +12.2 ± 1.1 kcal/mol

* * *

Start: COCC(O)(C#N)CCl
- COC/C(C#N)=C\Cl.O: activation energy 74.9 ± 0.6 kcal/mol; ΔE = +13.6 ± 0.6 kcal/mol
- COC/C(C#N)=C/Cl.O: activation energy 76.4 ± 0.6 kcal/mol; ΔE = +12.2 ± 0.6 kcal/mol
- CO/C=C(\C#N)CCl.O: activation energy 77.6 ± 0.6 kcal/mol; ΔE = +8.0 ± 0.6 kcal/mol
- COCC(=O)CCl.[C-]#[NH+]: activation energy 84.5 ± 0.6 kcal/mol; ΔE = +32.5 ± 0.6 kcal/mol
- CCl.COCC(=O)C#N: activation energy 95.3 ± 0.6 kcal/mol; ΔE = +19.1 ± 0.6 kcal/mol
- N=C1COCC1(O)CCl: activation energy 95.8 ± 0.7 kcal/mol; ΔE = -4.0 ± 0.6 kcal/mol
- COC.N#CC(=O)CCl: activation energy 97.8 ± 0.6 kcal/mol; ΔE = +22.8 ± 0.6 kcal/mol

* * *

Start: C=C=CC1=NOCCN1
- C#C/C=C1/NCCON1: activation energy 50.5 ± 0.6 kcal/mol; ΔE = +13.7 ± 0.6 kcal/mol
- C=C=CC(=N)NCC=O: activation energy 58.8 ± 2.1 kcal/mol; ΔE = -30.5 ± 0.6 kcal/mol
- C=C=C=C1NCCON1: activation energy 59.5 ± 0.6 kcal/mol; ΔE = +24.6 ± 0.6 kcal/mol
- C=C.C=C=CC(=N)N=O: activation energy 68.8 ± 0.8 kcal/mol; ΔE = +48.6 ± 0.7 kcal/mol
- C=C=CC(=N)NOC=C: activation energy 90.8 ± 0.6 kcal/mol; ΔE = +21.0 ± 0.6 kcal/mol